Loss of propene: 6 computed examples (gas phase, electronic energies; products apart; closed-shell steps only)

barrier, reaction energy in kcal/mol
CC(C)O/C=C/Cl | C=CC.O=CCCl | 47.0 ± 0.5 | 10.8 ± 0.5
C=CC(C)(N=N)C(C)C | C/C=C(\C)N=N.C=CC | 54.0 ± 0.6 | 17.3 ± 0.6
C=C(N)C(O)([SiH3])C(C)C | C/C(N)=C(\O)[SiH3].C=CC | 58.7 ± 0.6 | 21.4 ± 0.6
C=CCCCC(F)F | C=CC.C=CC(F)F | 59.1 ± 0.6 | 26.0 ± 0.6
C=C(CS)N(C)CCC | C/N=C(\C)CS.C=CC | 59.5 ± 0.6 | 13.8 ± 0.6
CC#CCCCC | C=C=CC.C=CC | 60.8 ± 0.3 | 26.7 ± 0.3